Computed reactions and their energies (electronic energies, gas phase; products apart; closed-shell steps only; from a machine-learned potential, ±3 kJ/mol)

product, reaction energy (kJ/mol)

Start: C[C@@H](O)[C@@H](Cl)[C@@H](C)CCl
C=C(C)[C@H](Cl)[C@@H](C)O.Cl	73  (loss of hydrogen chloride)
C/C(O)=C/C(C)CCl.Cl	58  (loss of hydrogen chloride)
C/C=C(\Cl)C(C)CCl.O	50  (loss of water)
C=C[C@@H](Cl)[C@@H](C)CCl.O	63  (loss of water)
C[C@H](Cl)[C@@H](CCl)[C@@H](C)O	6
CC(CCl)CCl.CC=O	61  (loss of acetaldehyde)

Start: CC#C[C@@]1(CCC)C[C@]1(C)O
CC#CC(C)(CCC)C(C)=O	-83

Start: C=C1CCC(=O)C(F)C1=S
C=C(CC=C=O)/C(S)=C/F	99
F/C=C1\CCC(=C=S)CO1	102  ([3,3] sigmatropic shift)
C=C1COC(=C)C(F)C1=S	79  ([3,3] sigmatropic shift)